Isomers, calculated energies in eV (electronic energies, gas phase; best shapes found)

CCS[C@H](C)OBC[C@@H](C)CCl < BO[C@@H](C)SCCC[C@@H](C)CCl < C[C@@H](CCl)C[BH2-][O+]1CCS[C@@H]1C
0.00, 0.49 ± 0.04, 1.82 ± 0.04

CN(C)[C@@H]1CCC(=N)[C@H]1C=O < CN(C)C(CC=O)CCC#N < CN(C)C(/C=C/O)CCC#N < CN(C)C(CC=O)CC=C=N < CN(C)[C@@H]1CC=C=N[C@H](O)C1
0.00, 0.02 ± 0.03, 0.36 ± 0.03, 1.23 ± 0.03, 1.57 ± 0.03

C[C@@H](C=O)[C@H]1C=C(C#N)N1 < C/C=C\OC1(C#N)C=CN1 < C/C=C\O[C@@]1(C#N)[C@@H]2CN21
0.00, 0.83 ± 0.03, 1.50 ± 0.03

C[C@@H]1N=C[C@]2(F)COB[C@H]12 < CBOCC1(F)C=CN=C1 < COB[C@@H]1N=C[C@]2(F)C[C@H]12 < C[O+]1[BH2-]C2=CN=CC2(F)C1 < C[O+]1CC2(F)C=NC3[BH-]1C32 < BC1=CC(F)(COC)C=N1
0.00, 0.89 ± 0.03, 1.40 ± 0.03, 2.84 ± 0.03, 2.89 ± 0.03, 3.18 ± 0.03

CCC(=O)SN < C/C=C(\O)SN < C/C=C(/O)SN < C=C(OC)SN
0.00, 0.73 ± 0.02, 0.77 ± 0.02, 1.34 ± 0.02

C=NC(C)(C)C(=O)CCO < CC1(C)C(=O)CCCN1O < CCCN1OC(=O)C1(C)C < CC1(C)C(O)=CCCN1O < CC(C)=C(O)CC/C=N/O < C=CCN(O)C(C)(C)C=O
0.00, 0.52 ± 0.03, 0.70 ± 0.03, 0.94 ± 0.03, 1.16 ± 0.03, 1.73 ± 0.03